Computed reactions, easiest found (electronic energies, gas phase; products apart; machine-learned potential, ±0.7 kcal/mol)

C/C=C(\F)C(Cl)O/N=C/C
  C[C@@H](N=O)[C@@H](C)/C(F)=C/Cl   energy change +10.7 kcal/mol; Ea = 44.0 kcal/mol
  C[C@@H](N=O)[C@@H](C)/C(F)=C\Cl   energy change +11.4 kcal/mol; Ea = 45.6 kcal/mol
  C/C=C(\F)C(O)Cl.CC#N   energy change -30.6 kcal/mol; Ea = 54.1 kcal/mol
  C[C@@H]1[C@H](C)N2O[C@@H](Cl)[C@@]12F   energy change +12.6 kcal/mol; Ea = 76.0 kcal/mol